Lowest calculated barriers found (gas phase, electronic energies; relative to separate molecules; products apart, ions in contact; closed-shell steps only; from a machine-learned potential, ±2 kJ/mol)

From NC(CBr)(CBr)NO

| product | barrier (kJ/mol) | reaction energy (kJ/mol) | kind |
|---|---|---|---|
| [NH3+]C(CBr)(CBr)[N-]O | 227 | 204 | [1,3] hydrogen shift |
| N.ON=C(CBr)CBr | 239 | 26 | loss of ammonia |
| NC1(CBr)C[NH+]1O.[Br-] | 242 | 93 | loss of bromide |
| N=C(CBr)CBr.NO | 243 | 86 |  |
| N/C(=C\Br)CBr.NO | 289 | 82 |  |
| [NH3+]C([CH-]Br)(CBr)NO | 300 | 239 | [1,3] hydrogen shift |
| NC(O)(CBr)NCBr | 306 | -141 |  |

* * *

From BrCC1CPO1.CC(=N)C(=N)N

| product | barrier (kJ/mol) | reaction energy (kJ/mol) | kind |
|---|---|---|---|
| CC(=N)[C@@H](N)NP1C[C@@H](CBr)O1 | 153 | -93 | addition |
| CC(=N)C(=N)CC(CBr)OPN | 248 | -102 |  |

* * *

From COCC(=O)C([O-])CC(=O)O

| product | barrier (kJ/mol) | reaction energy (kJ/mol) | kind |
|---|---|---|---|
| CO/C=C(\[O-])C(O)CC(=O)O | 71 | -32 | [1,4] hydrogen shift |
| COCC(=O)C(O)/C=C(\[O-])O | 109 | -43 | [1,3] hydrogen shift |
| COC/C([O-])=C(\O)CC(=O)O | 182 | 7 | [1,2] hydrogen shift |
| CO.O=C(O)CC1OC=C1[O-] | 192 | 97 | loss of methanol |
| C#C[O-].CO.O=CCC(=O)O | 256 | 47 |  |